Lowest calculated barriers found (electronic energies, gas phase; products apart; closed-shell steps only; machine-learned potential, ±3 kJ/mol)

reaction, barrier, reaction energy (kJ/mol)
C=CC(=C=S)C(C)CCC>>C/C=C\CC.CC=C=C=S,278,147
C=CC(=C=S)C(C)CCC>>C/C=C1/C(=S)C1(C)CCC,281,79
C=CC(=C=S)C(C)CCC>>CCCC1CCCC1=C=S,441,-58